Computed reactions, easiest found (gas phase, electronic energies; products apart; closed-shell steps only)

From CO[C@@H](Cl)[C@H](F)C(C)C

| product | barrier (kcal/mol) | reaction energy (kcal/mol) |
|---|---|---|
| CO/C=C(/F)C(C)C.Cl | 45.9 ± 0.6 | +22.5 ± 0.6 |
| CO/C(Cl)=C\C(C)C.F | 67.8 ± 0.6 | +15.0 ± 0.6 |
| COC(Cl)C=C(C)C.F | 69.3 ± 0.6 | +11.7 ± 0.6 |
| CC(C)/C(F)=C/Cl.CO | 82.6 ± 0.6 | +21.0 ± 0.6 |
| C.CC(C)C(F)C(=O)Cl | 87.1 ± 2.1 | -5.6 ± 0.6 |

---

From CNO[C@@H]1CCC[C@H]1N

| product | barrier (kcal/mol) | reaction energy (kcal/mol) |
|---|---|---|
| C=N.N[C@@H]1CCC[C@H]1O | 59.2 ± 0.6 | -18.0 ± 0.6 |
| CNOC1C=CCC1.N | 72.7 ± 0.6 | +14.4 ± 0.6 |
| CNOC1=CCCC1.N | 75.0 ± 0.6 | +11.9 ± 0.6 |

---

From C=[N+](C)C(C)=O

| product | barrier (kcal/mol) | reaction energy (kcal/mol) |
|---|---|---|
| CC1=[N+](C)CO1 | 37.6 ± 0.4 | +5.9 ± 0.4 |
| C=[N+]([CH2-])C(C)=[OH+] | 60.4 ± 2.1 | +58.3 ± 2.1 |
| C=N/C(C)=[O+]\C | 61.0 ± 0.4 | +12.9 ± 0.4 |
| C=C(O)[N+](=C)C | 77.0 ± 0.5 | +8.3 ± 0.4 |
| CC(=O)[NH+]1CC1 | 98.0 ± 2.1 | +6.7 ± 0.4 |

---

From CC(C)(C)SC#N

| product | barrier (kcal/mol) | reaction energy (kcal/mol) |
|---|---|---|
| C=C(C)C.N=C=S | 44.1 ± 0.5 | +19.2 ± 0.5 |
| C=C(C)C.N#CS | 51.5 ± 0.5 | +27.6 ± 0.5 |
| CC(C)(C)N=C=S | 56.1 ± 0.5 | -4.5 ± 0.5 |
| [C-]#[N+]C(C)(C)SC | 98.9 ± 0.5 | +22.1 ± 0.5 |

---

From O=C(O)c1nccc(S)n1

| product | barrier (kcal/mol) | reaction energy (kcal/mol) |
|---|---|---|
| O=C(O)c1nccc(=S)[nH]1 | 28.7 ± 0.7 | -4.8 ± 0.7 |
| O=C(O)C1=NC(=S)CC=N1 | 66.2 ± 0.7 | +27.2 ± 0.7 |

---

From CC(=O)Oc1ncccn1

| product | barrier (kcal/mol) | reaction energy (kcal/mol) |
|---|---|---|
| C=C=O.O=c1nccc[nH]1 | 43.4 ± 0.7 | +31.4 ± 0.7 |
| C=C(O)Oc1ncccn1 | 75.9 ± 0.7 | +21.3 ± 0.7 |
| CC(=O)OC1C=CN=C=N1 | 93.1 ± 0.7 | +61.1 ± 0.7 |
| COc1ncccn1.[C-]#[O+] | 108.7 ± 0.7 | +18.8 ± 0.7 |

---

From C[Si](C)(C)c1ccnc(C(F)F)n1

| product | barrier (kcal/mol) | reaction energy (kcal/mol) |
|---|---|---|
| C[Si](C)(C)C1=NC(=C(F)F)NC=C1 | 78.9 ± 0.9 | +32.6 ± 0.9 |
| C.C=[Si](C)c1ccnc(C(F)F)n1 | 94.7 ± 0.9 | +51.9 ± 0.9 |
| C[Si](C)(C)C1=N/C(=C/F)N=CC1F | 97.5 ± 0.9 | +35.0 ± 0.9 |

---

From c1cnc(-c2cccs2)nc1

| product | barrier (kcal/mol) | reaction energy (kcal/mol) |
|---|---|---|
| C=C=CC(=S)c1ncccn1 | 112.6 ± 0.8 | +52.5 ± 0.8 |

---

From NCc1ccnc(CC(=O)O)n1

| product | barrier (kcal/mol) | reaction energy (kcal/mol) |
|---|---|---|
| Cc1nccc(CN)n1.O=C=O | 74.4 ± 0.8 | -5.8 ± 0.8 |
| NCc1ccnc(C=C=O)n1.O | 74.9 ± 0.8 | +31.8 ± 0.8 |
| O=C(O)CC1=NCC2NCC2=N1 | 107.3 ± 0.8 | +43.8 ± 0.8 |
| NCC1=NC2=NCC1OC(=O)C2 | 111.8 ± 0.9 | +61.0 ± 0.9 |

---

From CSc1ccncn1

| product | barrier (kcal/mol) | reaction energy (kcal/mol) |
|---|---|---|
| CSC1=N[C]N=CC1 | 101.3 ± 0.6 | +74.5 ± 0.6 |
| C=[S+]C1=NC[N-]C=C1 | 103.2 ± 0.6 | +73.7 ± 2.1 |
| CSC1=C=CNC=N1 | 118.0 ± 0.6 | +54.8 ± 0.6 |
| C=S.c1cncnc1 | 119.5 ± 0.6 | +32.2 ± 0.6 |

---

From OCc1ncccn1

| product | barrier (kcal/mol) | reaction energy (kcal/mol) |
|---|---|---|
| C1=CNC2(CO2)N=C1 | 53.2 ± 0.6 | +36.4 ± 0.6 |
| OC=C1N=CCC=N1 | 74.3 ± 0.6 | +20.8 ± 0.6 |
| C=O.c1cncnc1 | 113.6 ± 0.6 | +24.2 ± 0.6 |

---

From CCc1nccc(OC(C)=O)n1

| product | barrier (kcal/mol) | reaction energy (kcal/mol) |
|---|---|---|
| C=C=O.CCc1nccc(=O)[nH]1 | 39.2 ± 0.8 | +26.0 ± 0.8 |
| C=C=O.CCc1nccc(O)n1 | 62.0 ± 0.9 | +27.5 ± 0.8 |
| C/C=C1/N=C(OC(C)=O)C=CN1 | 78.2 ± 0.8 | +22.1 ± 0.8 |
| CCc1nccc(OC)n1.[C-]#[O+] | 98.0 ± 0.8 | +17.6 ± 0.8 |